Computed reactant, transition state and product (gas phase, no zero-point energy; from a machine-learned potential, ±0.7 kcal/mol)

CS(=O)c1ccc(CN)cc1 → C=N.CS(=O)c1ccccc1

22
reactant, positions in Å
C -1.203 -0.658 0.357
C -0.824 0.433 1.141
C 0.433 1.004 0.935
C 1.293 0.502 -0.035
C 0.883 -0.575 -0.812
C -0.355 -1.171 -0.617
C -1.728 0.937 2.238
N -1.638 0.199 3.498
S 1.962 -1.244 -2.075
C 1.587 0.005 -3.315
O 1.342 -2.499 -2.557
H -2.176 -1.108 0.509
H 0.740 1.848 1.539
H 2.271 0.943 -0.181
H -0.628 -2.021 -1.227
H -1.502 1.983 2.445
H -2.765 0.896 1.904
H -0.682 0.212 3.834
H -1.865 -0.775 3.339
H 1.889 0.984 -2.947
H 2.151 -0.256 -4.208
H 0.517 -0.027 -3.512

22
transition state, 106 kcal/mol above the reactant
C -1.011 -0.884 0.520
C -0.663 0.245 1.253
C 0.524 0.925 0.987
C 1.369 0.471 -0.016
C 0.996 -0.650 -0.757
C -0.177 -1.343 -0.497
C -2.065 1.127 2.328
N -2.068 0.597 3.602
S 2.082 -1.290 -2.033
C 1.741 0.007 -3.235
O 1.455 -2.522 -2.559
H -1.930 -1.415 0.746
H 0.796 1.795 1.572
H 2.309 0.973 -0.217
H -0.406 -2.223 -1.083
H -1.607 2.107 2.233
H -2.863 0.939 1.609
H -1.125 0.219 2.592
H -2.702 -0.197 3.619
H 2.045 0.970 -2.829
H 2.324 -0.232 -4.122
H 0.677 -0.010 -3.459

22
product, +20 kcal/mol relative to the reactant
C -0.503 -0.874 0.762
C 0.008 0.112 1.601
C 1.222 0.725 1.302
C 1.927 0.356 0.164
C 1.396 -0.619 -0.674
C 0.194 -1.248 -0.383
C -3.517 0.962 1.951
N -3.195 -0.007 2.708
S 2.302 -1.144 -2.128
C 1.855 0.265 -3.155
O 1.586 -2.309 -2.696
H -1.441 -1.347 1.015
H 1.626 1.479 1.964
H 2.883 0.812 -0.063
H -0.164 -2.023 -1.048
H -2.780 1.341 1.250
H -4.494 1.445 1.956
H -0.544 0.380 2.491
H -3.974 -0.264 3.312
H 2.191 1.185 -2.681
H 2.352 0.127 -4.113
H 0.774 0.258 -3.279

Bond lengths, start to saddle to product (Å; atoms in order): C2–C7 1.51, 1.97, 3.64; N8–H18 1.01, 1.43, 2.69; C2–H18 2.71, 1.42, 1.08


CC1C=NC=CN1C → CC1=CN=CCN1C ([1,5] hydrogen shift)

18
reactant, positions in Å
C 1.367 -0.220 1.381
C 0.723 -0.102 0.012
C 0.829 -1.403 -0.753
N 0.111 -1.674 -1.776
C -0.886 -0.742 -2.086
C -1.318 0.129 -1.152
N -0.696 0.215 0.081
C -1.047 1.354 0.903
H 2.388 -0.581 1.267
H 0.817 -0.929 1.998
H 1.411 0.737 1.896
H 1.246 0.686 -0.566
H 1.566 -2.134 -0.430
H -1.389 -0.855 -3.030
H -2.206 0.728 -1.294
H -0.851 1.140 1.950
H -0.484 2.251 0.616
H -2.109 1.557 0.792

18
transition state, 50 kcal/mol above the reactant
C -0.386 1.568 1.204
C -0.293 0.662 0.015
C -0.812 1.078 -1.227
N -0.768 0.316 -2.319
C -0.365 -0.931 -2.059
C 0.135 -1.270 -0.799
N 0.844 -0.224 -0.105
C 1.317 -0.719 1.176
H -0.500 1.015 2.132
H -1.244 2.229 1.093
H 0.515 2.178 1.279
H -1.064 -0.671 -0.039
H -1.393 1.991 -1.286
H -0.581 -1.692 -2.798
H 0.434 -2.288 -0.580
H 0.502 -1.162 1.768
H 2.069 -1.482 0.992
H 1.777 0.085 1.744

18
product, -1 kcal/mol relative to the reactant
C -0.136 1.826 1.107
C -0.259 0.824 0.006
C -1.012 1.059 -1.097
N -0.901 0.273 -2.248
C -0.393 -0.891 -2.087
C -0.061 -1.416 -0.720
N 0.516 -0.327 0.046
C 1.094 -0.752 1.302
H -0.384 1.399 2.078
H -0.807 2.657 0.912
H 0.881 2.216 1.166
H -0.978 -1.795 -0.231
H -1.584 1.969 -1.187
H -0.220 -1.508 -2.961
H 0.656 -2.235 -0.773
H 0.339 -1.157 1.987
H 1.827 -1.532 1.102
H 1.604 0.074 1.790

Bond lengths, start to saddle to product (Å; atoms in order): C2–H12 1.11, 1.54, 2.73; C6–H12 2.69, 1.54, 1.11